Calculated reactions and barriers (gas phase, electronic energies; relative to separate molecules; products apart, ions in contact; closed-shell steps only)

CC1=C[C@@H](O)C[C@H:1]1[O:2][F:3] → CC1=CC(O)C[C:1]1=[O:2].[FH:3] (loss of hydrogen fluoride): broken C1-H4, O2-F3; formed F3-H4; reaction energy -334 ± 3 kJ/mol, Ea = 165 ± 3 kJ/mol

C=C(C)[C:2]1=[CH:1]C1.[N+](#[CH:3])[O-:4] → C=C(C)[C@:2]12C[C@H:1]1[O:4]N=[CH:3]2 ([3+2] cycloaddition): formed C1-O4, C2-C3; reaction energy -276 ± 3 kJ/mol, Ea = 43 ± 3 kJ/mol

C=C(C)[C:2]1=[CH:1]C1.[N+](#[CH:3])[O-:4] → C=C(C)[C@@:2]12C[C@@H:1]1[CH:3]=N[O:4]2 ([3+2] cycloaddition): formed C1-C3, C2-O4; reaction energy -283 ± 3 kJ/mol, Ea = 48 ± 3 kJ/mol

C[C:1](C1=CC1)=[CH2:2].[N+](#[CH:3])[O-:4] → C[C:1]1(C2=CC2)[CH2:2][CH:3]=N[O:4]1 ([3+2] cycloaddition): formed C1-O4, C2-C3; reaction energy -177 ± 3 kJ/mol, Ea = 49 ± 3 kJ/mol

C=C(C)C1=[CH:1][CH2:2]1.[O-][N+:4]#[CH:3] → C=C(C)C1=[CH:2][CH:1]1[N+:4]([O-])=[CH2:3] (addition): broken C2-H5; formed C1-N4, H5-C3; reaction energy -102 ± 3 kJ/mol, Ea = 169 ± 3 kJ/mol

C=C(C)C1=[CH:1][CH2:2]1.[N+](#[CH:3])[O-:4] → C=C(C)C1=[CH:1][CH:3]=N[O:4][CH2:2]1 (two become one): broken C1-C2; formed C1-C3, C2-O4; reaction energy -316 ± 3 kJ/mol, Ea = 251 ± 9 kJ/mol

C(C=[CH2:4])=[CH2:3].C[C:2]#[C:1]C1=CC1 → C[C:2]1=[C:1](C2=CC2)[CH2:4]C=C[CH2:3]1 ([4+2] cycloaddition): formed C1-C4, C2-C3; reaction energy -248 ± 2 kJ/mol, Ea = 102 ± 2 kJ/mol

C#CC1=C(OC)[S:1][CH2:2]1 → C#CC(C(OC)=[S:1])=[CH2:2] (ring opening): broken S1-C2; reaction energy -38 ± 2 kJ/mol, Ea = 117 ± 2 kJ/mol

C#C[C:1]1=C([O:2][CH3:3])SC1 → C#C[C:1]1([CH3:3])CSC1=[O:2] ([1,3] shift of a group): broken O2-C3; formed C1-C3; reaction energy -120 ± 2 kJ/mol, Ea = 228 ± 9 kJ/mol

CC/[N:1]=C(\OC=S)[NH:2]C → CC[NH:1]/C(OC=S)=[N:2]/C ([1,3] hydrogen shift): broken N2-H3; formed N1-H3; reaction energy 0 ± 3 kJ/mol, Ea = 201 ± 3 kJ/mol

C[C@@H](P)N(C)[C@H:1]([CH3:2])[Br:3] → CC(P)N(C)[CH:1]=[CH2:2].[BrH:3] (loss of hydrogen bromide): broken C1-Br3, C2-H4; formed Br3-H4; reaction energy 93 ± 2 kJ/mol, Ea = 106 ± 2 kJ/mol

C[C@@H](P)[N:1](C)[C@H:2]([CH3:3])[Br:4] → CC(P)[NH+:1](C)[CH:2]=[CH2:3].[Br-:4] (loss of bromide): broken C2-Br4, C3-H5; formed N1-H5; reaction energy 112 ± 3 kJ/mol, Ea = 305 ± 2 kJ/mol

C[CH2:1]C(C1=N[C:4]2=N[C:3]12Cl)=[O:2] → C/[CH:1]=C(/C1=[C:3](Cl)N=[C:4]=N1)[OH:2] (rearrangement): broken C1-H5, C3-C4; formed O2-H5; reaction energy 47 ± 9 kJ/mol, Ea = 247 ± 9 kJ/mol

C[CH2:1]C(=O)[C:2]1=N[C:4]2=N[C:3]12Cl → C[C@@H:1]1C(=O)[C@@:2]12N=[CH:4]N=[C:3]2Cl (rearrangement): broken C1-H5, C3-C4; formed C1-C2, C4-H5; reaction energy -160 ± 3 kJ/mol, Ea = 258 ± 3 kJ/mol

O=[C:2](C[CH3:1])[C:3]1=[N:6][C:5]2=N[C:4]12Cl → O=[C:2]1C[CH2:1][C@@:5]23N=[C:4](Cl)[C@@H:3]2[N:6]13 (rearrangement): broken C1-H7, C2-C3, C4-C5; formed C1-C5, C2-N6, C3-C5, C3-H7; reaction energy -85 ± 3 kJ/mol, Ea = 401 ± 3 kJ/mol

CNS[C:4](S)=[CH2:3].F[c:1]1[nH][cH:2][c-][nH+]1 → CNS[C@:4]1(S)[C@H:2]2[C]N[C@:1](F)(N2)[CH2:3]1 (cycloaddition): formed C1-C3, C2-C4; reaction energy -103 ± 4 kJ/mol, Ea = 69 ± 4 kJ/mol

C=C(S)SNC.Fc1[nH]c[c-:1][nH+:2]1 → C=C(S)SNC.Fc1[nH]c[cH:1][n:2]1 (hydrogen shift, carried by another molecule): broken N2-H3; formed C1-H3; reaction energy -216 ± 4 kJ/mol, Ea = 157 ± 4 kJ/mol